Computed activation energies (electronic energies, gas phase; from a machine-learned potential)

Reactions of C[C@H]1SC=C=C(Cl)[C@@H]1C

| product | barrier (kJ/mol) |
|---|---|
| C#C[C@@]1(Cl)S[C@H](C)[C@H]1C | 195 ± 9 |
| C#C/C(Cl)=C(/C)C(C)S | 238 ± 3 |
| C[C@H]1SC=C2[C@H](Cl)[C@]21C | 243 ± 3 |
| C=C=C(Cl)C(C)C(C)=S | 253 ± 3 |
| CC1=C=C=CSC1C.Cl | 281 ± 3 |